Loss of methanol, calculated reaction energy (electronic energies, gas phase; products apart; closed-shell steps only; machine-learned potential, ±3 kJ/mol)

(reaction energy; kJ/mol)
COC(C)C=C=S>>CC=C=C=S.CO  110
CO[C@](N)(OP)[C@H]1CN1>>CO.N=C(OP)C1CN1  45
CO[C@H](N)[C@H]1SCC[C@@H]1O>>CO.N=C[C@H]1SCC[C@@H]1O  68
CO/C=C\C(=O)CF>>C#CC(=O)CF.CO  158
CON1[C@H]2[C@](C)(O)C[C@]21N>>CC1(O)C=NC(=N)C1.CO  -235
COC1C=C(NC(=S)Br)C1>>CO.S=C(Br)/N=C1\C=CC1  98